Computed reactions and their energies (gas phase, electronic energies; relative to the pair in contact; products in contact; machine-learned potential, ±0.7 kcal/mol)

# CN(C)C[Si](C)(C)Cl.[Br-]

| product | reaction energy (kcal/mol) |
|---|---|
| CN(C)[Si](C)(C)CBr.[Cl-] | +21.8 |
| C.CN(C)[CH-][Si](C)(Cl)Br | +37.5 |